Partners for CC(=O)OO: lowest computed barriers found (electronic energies, gas phase; relative to the pair in contact; products in contact; closed-shell steps only; machine-learned potential, ±0.4 kcal/mol)

barrier and reaction energy in kcal/mol
nitronium → CC(=[OH+])OO[N+](=O)[O-]   7.2   -3.0
acetate → C=C([O-])OO.CC(=O)O   9.8   +7.8
chloride → CC(=O)[O-].OCl   19.1   -8.6
azide ion → CC1(OO)N=N[N-]O1   30.5   +28.4
methoxymethyl cation → C=[O+]COC(C)OO   37.1   +15.0
acetylium → CC(=O)O/[O+]=C(\C)O   44.1   -3.0